Calculated reaction energies (gas phase, electronic energies; products apart; closed-shell steps only; ±2 kJ/mol)

**C=C(Br)C(CN)CP**

| product | reaction energy (kJ/mol) | kind |
|---|---|---|
| C/C(Br)=C/CP.C=N | +79 |  |
| Br.C=C=C(CN)CP | +127 | loss of hydrogen bromide |
| Br.C#CC(CN)CP | +134 | loss of hydrogen bromide |
| C=C(Br)C(=C)CN.P | +103 |  |

**C#C[C@@H](OC)[C@H](O)NC**

| product | reaction energy (kJ/mol) | kind |
|---|---|---|
| C#CC(C=O)OC.CN | +80 | loss of methylamine |
| C=C=CC(O)NC.C=O | +41 | loss of formaldehyde |
| C=C=COC.CNC=O | -7 |  |
| C#C/C(=C\NC)OC.O | +50 | loss of water |
| C#CC(/C=N/C)OC.O | +56 | loss of water |
| C=C1O[C@H](NC)[C@@H]1OC | -45 |  |
| CN[C@H]1OC=C[C@H]1OC | -107 |  |

**CC(CF)SCC=S**

| product | reaction energy (kJ/mol) | kind |
|---|---|---|
| C=CS.CC(=S)CF | +93 |  |
| C[C@@H]1SC[C@H](S)[C@@H]1F | -84 |  |
| C=C(C)SCC=S.F | +45 | loss of hydrogen fluoride |

**Cl[SiH2]c1ccco1**

| product | reaction energy (kJ/mol) | kind |
|---|---|---|
| ClC1=CC=CO[SiH2]1 | +44 |  |
| Cl/[SiH]=C1\C=CCO1 | +163 | [1,5] hydrogen shift |
| O=CC=C=C[SiH2]Cl | +106 |  |
| O=C/C=C\C=[SiH]/Cl | +144 |  |
| O=CCC=C=[SiH]Cl | +218 |  |